Calculated reactions (gas phase, electronic energies; products apart; closed-shell steps only; machine-learned potential)

reactant: CC1=[CH:1][C@@H]2C[C@@:2]1(C)[NH:3]2
product: CC1=[C:2](C)C[C@H]2[C@@H:1]1[NH:3]2
bonds: broken C2–N3; formed C1–N3
barrier: 35.1 ± 2.1 kcal/mol
reaction energy: -18.4 ± 0.6 kcal/mol

reactant: CN(C)C1=C(F)C=C[NH:1][O:2]1
product: CN(C)C(/C(F)=C\C=[NH:1])=[O:2]
bonds: broken N1–O2
barrier: 5.8 ± 0.7 kcal/mol
reaction energy: -55.6 ± 0.7 kcal/mol

reactant: N[C:1]1=CC=N[CH2:2]1
product: N[CH:1]1C=CN=[CH:2]1
bonds: broken C2–H3; formed C1–H3
barrier: 34.6 ± 0.4 kcal/mol
reaction energy: 12.2 ± 0.4 kcal/mol

reactant: NC1=CC=[N:1][CH2:2]1
product: Nc1cc[nH:1][cH:2]1
bonds: broken C2–H3; formed N1–H3
barrier: 38.3 ± 0.4 kcal/mol
reaction energy: -7.7 ± 0.4 kcal/mol

reactant: C1=NCC([NH2:1])=[CH:2]1
product: C1=NCC(=[NH:1])[CH2:2]1
bonds: broken N1–H3; formed C2–H3
barrier: 75.0 ± 0.4 kcal/mol
reaction energy: 4.5 ± 0.4 kcal/mol

reactant: NC1=[CH:1][CH:2]=NC1
product: NC(C[N+]#[C-:2])=[CH2:1]
bonds: broken C1–C2, C2–H3; formed C1–H3
barrier: 90.0 ± 0.4 kcal/mol
reaction energy: 22.5 ± 0.4 kcal/mol

reactant: C1=C([NH2:1])C[N:2]=C1
product: C1=C[NH:2]CC1=[NH:1]
bonds: broken N1–H3; formed N2–H3
barrier: 96.9 ± 0.5 kcal/mol
reaction energy: 3.3 ± 0.4 kcal/mol

reactant: CO[C:1](CN)(/N=[CH:3]/Br)[Cl:2]
product: CO/[C:1](CN)=N/[CH:3](Br)[Cl:2]
bonds: broken C1–Cl2; formed Cl2–C3
barrier: 27.9 ± 0.6 kcal/mol
reaction energy: -3.0 ± 0.6 kcal/mol

reactant: NC[C:3](Cl)(/N=[CH:4]/Br)[O:2][CH3:1]
product: NC/[C:3](Cl)=N/[CH2:4]Br.[CH2:1]=[O:2]
bonds: broken C1–H5, O2–C3; formed C4–H5
barrier: 49.3 ± 0.6 kcal/mol
reaction energy: 13.1 ± 0.6 kcal/mol

reactant: COC(Cl)(C[NH2:1])/[N:2]=[CH:3]/Br
product: CO[C@@]1(Cl)C[NH:1][C@H:3](Br)[NH:2]1
bonds: broken N1–H4; formed N1–C3, N2–H4
barrier: 56.7 ± 0.7 kcal/mol
reaction energy: -13.5 ± 0.6 kcal/mol

reactant: NC[C:3](Cl)([O:2][CH3:1])/[N:4]=C/Br
product: Br/C=[N:4]\[CH3:1].NC[C:3](Cl)=[O:2]
bonds: broken C1–O2, C3–N4; formed C1–N4
barrier: 69.4 ± 0.7 kcal/mol
reaction energy: -1.6 ± 0.6 kcal/mol

reactant: CC(/C(N)=[CH:2]/C)=[CH2:1]
product: CC1=C(N)[CH:2](C)[CH2:1]1
bonds: formed C1–C2
barrier: 42.1 ± 0.5 kcal/mol
reaction energy: 7.2 ± 0.5 kcal/mol

reactant: C=C(C)/C([NH2:1])=[CH:2]/C
product: C=C(C)C(=[NH:1])[CH2:2]C
bonds: broken N1–H3; formed C2–H3
barrier: 68.9 ± 0.5 kcal/mol
reaction energy: -2.5 ± 0.5 kcal/mol

reactant: C[C:2](/C([NH2:3])=[CH:4]/C)=[CH2:1]
product: C[C@H:2]1C(=[NH:3])[C@H:4](C)[CH2:1]1
bonds: broken N3–H5; formed C1–C4, C2–H5
barrier: 85.4 ± 2.1 kcal/mol
reaction energy: 4.2 ± 0.5 kcal/mol

reactant: C[C:1](=C=[O:2])[Si:3](C)(C)ON
product: C[C:1]#C[O:2][Si:3](C)(C)ON
bonds: broken C1–Si3; formed O2–Si3
barrier: 51.2 ± 0.6 kcal/mol
reaction energy: 9.4 ± 0.6 kcal/mol

reactant: C[Si](C)(O[NH2:3])[C:1](C)=[C:2]=O
product: C[Si]1(C)O[NH:3][C:2](=O)[CH:1]1C
bonds: broken N3–H4; formed C1–H4, C2–N3
barrier: 52.5 ± 0.6 kcal/mol
reaction energy: -17.3 ± 0.6 kcal/mol

reactant: C[Si](C)(ON)[C:2]([CH3:1])=[C:3]=O
product: C[Si](C)(ON)[CH:2]1[CH2:1][C:3]1=O
bonds: broken C1–H4; formed C1–C3, C2–H4
barrier: 74.6 ± 0.6 kcal/mol
reaction energy: 25.2 ± 0.6 kcal/mol

reactant: C[Si](C)(ON)C([CH3:1])=[C:2]=[O:3]
product: C[Si](C)(ON)C1=[C:2]([OH:3])[CH2:1]1
bonds: broken C1–H4; formed C1–C2, O3–H4
barrier: 97.8 ± 0.7 kcal/mol
reaction energy: 41.4 ± 0.6 kcal/mol